Computed reactions, easiest found (gas phase, no zero-point energy; products apart)

Reactions of CC(C)/C(N)=N\CCN
* CC(C)C(=N)NCCN, barrier 52 ± 1 kcal/mol   energy change -3 ± 1 kcal/mol  ([1,3] hydrogen shift)

Reactions of CCNOC(S)CO
* CCNO.OCC=S, barrier 39 ± 1 kcal/mol   energy change 17 ± 1 kcal/mol
* CC=N.OCC(O)S, barrier 59 ± 1 kcal/mol   energy change -22 ± 1 kcal/mol
* C=C(S)ONCC.O, barrier 74 ± 1 kcal/mol   energy change 12 ± 1 kcal/mol  (loss of water)
* C=C.NOC(S)CO, barrier 79 ± 1 kcal/mol   energy change 26 ± 1 kcal/mol  (loss of ethylene)

Reactions of CSSN=C=C1CO1
* CSSC1(C#N)CO1, barrier 15 ± 2 kcal/mol   energy change -46 ± 1 kcal/mol  ([1,3] shift of a group)
* C=S.S=N/C=C1\CO1, barrier 41 ± 1 kcal/mol   energy change 31 ± 2 kcal/mol